Loss of methane, calculated barrier and reaction energy (gas phase, no zero-point energy; products apart; closed-shell steps only; machine-learned potential)

(barrier, reaction energy; kcal/mol)
- CC1NC(=O)C(=O)OP1 → C.O=c1nc[pH]oc1=O: 106.7 ± 0.6, +32.6 ± 0.6
- CCC(C)/C(CS)=N\C → C.C=N/C(=C\CC)CS: 85.5 ± 0.7, +19.6 ± 0.6
- CC(=O)Nc1ccc([SiH3])s1 → C.O=C=Nc1ccc([SiH3])s1: 84.6 ± 0.7, +16.8 ± 0.7
- CC(=O)Cc1ccc(NC(C)=O)s1 → C.CC(=O)Cc1ccc(N=C=O)s1: 84.8 ± 0.9, +17.0 ± 0.9
- C=C(CCO)[C@@H](C)[C@H](C)N → C.C=C(CCO)C(C)C=N: 89.1 ± 2.1, +17.9 ± 0.7
- COPO/C=C(/C)F → C.C/C(F)=C/OP=O: 81.5 ± 2.1, -17.8 ± 0.6